Calculated start, saddle point and product (gas phase, no zero-point energy; from a machine-learned potential, ±2 kJ/mol)

BC1(S)C(=C)C1=O → CC1=C([O-])C(=[SH+])B1

12
reactant, positions in Å
B -0.53 -0.47 -1.39
C 0.74 -0.26 -0.55
S 1.97 0.93 -0.99
C -0.33 -0.11 0.62
C -1.30 0.66 1.10
C 0.74 -1.07 0.68
O 1.40 -1.78 1.38
H -0.84 0.42 -2.12
H -1.18 -1.46 -1.29
H 2.62 0.91 0.18
H -1.82 0.39 2.01
H -1.60 1.56 0.58

12
transition state, 99 kJ/mol above the reactant
B -0.74 -0.62 -0.83
C 0.79 -0.46 -0.48
S 1.76 0.93 -0.96
C -0.41 -0.51 0.71
C -1.21 0.63 0.47
C 0.95 -1.06 0.82
O 1.73 -1.41 1.64
H -1.23 0.56 -1.04
H -1.45 -1.44 -1.30
H 2.65 0.86 0.04
H -2.25 0.65 0.80
H -0.73 1.60 0.35

12
product, -182 kJ/mol relative to the reactant
B -0.46 -0.45 -1.29
C 1.04 -0.57 -1.00
S 2.52 -1.11 -1.59
C -0.59 0.13 0.11
C -1.61 0.61 1.07
C 0.85 0.05 0.33
O 1.64 0.33 1.21
H -2.59 0.69 0.63
H -1.18 -0.72 -2.19
H 3.20 -0.73 -0.49
H -1.65 -0.08 1.92
H -1.30 1.57 1.49

Bond lengths, start to saddle to product (Å; atoms in order): B1–H8 1.19, 1.30, 3.09; C2–C4 1.59, 1.70, 2.10; B1–C4 2.05, 1.58, 1.52; C5–H8 3.25, 1.51, 1.09